Calculated reaction energies (gas phase, electronic energies; relative to separate molecules; ±0.7 kcal/mol)

reactant: CC1SCC[BH:3]1.FNC[C:2]#[CH:1]
product: CC1SCC[B:3]1/[CH:1]=[CH:2]/CNF
bonds: broken B3-H4; formed C1-B3, C2-H4
reaction energy: -51.0 kcal/mol

reactant: CC[C@H:1]1N[Si@@:2]1(CS)CCl
product: CC/[CH:1]=[NH+]/[Si-:2](CS)CCl
bonds: broken C1-Si2
reaction energy: +13.3 kcal/mol